Calculated barriers (gas phase, no zero-point energy; relative to separate molecules; ±2 kJ/mol)

C=NCC=O.CCO

| product | barrier (kJ/mol) |
|---|---|
| C=NCC(O)OCC | 133 |
| C=NC.CCOC=O | 269 |
| C=NC.O=CCCO | 348 |
| O=CCNCCCO | 363 |